Lowest calculated barriers found (gas phase, no zero-point energy; reactants and products apart)

CON1/C(=C\N)C1(C)C
  CC1(C)N=C1C=N.CO   reaction energy -77 ± 3 kJ/mol, Ea = 104 ± 3 kJ/mol
C=C1CC2[BH2-][NH+]12.CC1OC12C=C2
  B[C@@H]1CC(C[C@H]2C[C@]23O[C@@H]3C)=N1   reaction energy -171 ± 4 kJ/mol, Ea = 87 ± 4 kJ/mol
C#CBC1(C#CC)CC1
  C#CB=C(C#CC)CC   reaction energy +45 ± 3 kJ/mol, Ea = 168 ± 3 kJ/mol
  C#CBC(C#CC)C=C   reaction energy +4 ± 3 kJ/mol, Ea = 228 ± 9 kJ/mol
  C#CB/C(C#CC)=C\C   reaction energy -31 ± 3 kJ/mol, Ea = 231 ± 9 kJ/mol
  C#CBC1=C=C(C)CC1   reaction energy +98 ± 9 kJ/mol, Ea = 267 ± 9 kJ/mol
  C#CBC(=C=C=C)CC   reaction energy +10 ± 3 kJ/mol, Ea = 322 ± 3 kJ/mol